Calculated reactions, lowest barriers found (electronic energies, gas phase; reactants and products apart; closed-shell steps only)

**Cc1cnccc1C[SiH]1CC1**
- C=C[SiH2]Cc1ccncc1C: barrier 65.5 ± 2.1 kcal/mol   ΔE = -7.4 ± 0.8 kcal/mol
- CC1=C2CC=NC1[Si]1(CC1)C2: barrier 89.0 ± 0.8 kcal/mol   ΔE = 79.2 ± 0.8 kcal/mol
- CC1=C2C[Si@H]3C[C@H]3[C@@H]2C=NC1: barrier 92.9 ± 0.8 kcal/mol   ΔE = 23.7 ± 0.8 kcal/mol
- C=C1C=NCC=C1C[SiH]1CC1: barrier 94.3 ± 0.8 kcal/mol   ΔE = 29.8 ± 0.8 kcal/mol  ([1,5] hydrogen shift)
- [C-]#[N+]/C=C\C(=C\C)C[SiH]1CC1: barrier 100.5 ± 0.8 kcal/mol   ΔE = 52.9 ± 0.8 kcal/mol
- CC1C=NC=C=C1C[SiH]1CC1: barrier 113.3 ± 0.8 kcal/mol   ΔE = 76.6 ± 0.8 kcal/mol

---

**COC1(Cl)BC1.O/N=C/CPO**
- CO/C(Cl)=C\[BH2-]/[N+](O)=C\CPO: barrier 30.9 ± 0.9 kcal/mol   ΔE = -49.0 ± 0.8 kcal/mol

---

**C#C/C=C\C#N**
- C1=CC=C=NC=1: barrier 40.5 ± 0.4 kcal/mol   ΔE = 35.8 ± 2.0 kcal/mol  (ring closure (ring of 6))
- C#CC=C=C=N: barrier 108.5 ± 0.4 kcal/mol   ΔE = 39.7 ± 0.4 kcal/mol

---

**N#C/C=C\CC(=O)O**
- C=CCC#N.O=C=O: barrier 49.5 ± 0.6 kcal/mol   ΔE = -3.0 ± 0.6 kcal/mol  (loss of carbon dioxide)
- N=C=C/C=C/C(=O)O: barrier 58.8 ± 0.6 kcal/mol   ΔE = 20.3 ± 0.6 kcal/mol  ([1,5] hydrogen shift)
- N=C=C/C=C\C(=O)O: barrier 63.6 ± 0.6 kcal/mol   ΔE = 20.4 ± 0.6 kcal/mol  ([1,5] hydrogen shift)
- N#C/C=C\C=C(O)O: barrier 69.3 ± 0.6 kcal/mol   ΔE = 16.9 ± 0.6 kcal/mol  ([1,3] hydrogen shift)
- N#C/C=C\C=C=O.O: barrier 73.0 ± 0.6 kcal/mol   ΔE = 31.7 ± 0.6 kcal/mol  (loss of water)
- C=CC=C=NC(=O)O: barrier 74.1 ± 0.6 kcal/mol   ΔE = 29.1 ± 0.6 kcal/mol  ([1,5] shift of a group)
- C/C=C\C#N.O=C=O: barrier 75.2 ± 0.6 kcal/mol   ΔE = -7.0 ± 0.6 kcal/mol  (loss of carbon dioxide)

---

**N#C/C=C/CC(=O)O**
- C=CCC#N.O=C=O: barrier 47.9 ± 0.6 kcal/mol   ΔE = -4.0 ± 0.6 kcal/mol  (loss of carbon dioxide)
- N#C/C=C/C=C(O)O: barrier 70.7 ± 0.6 kcal/mol   ΔE = 17.3 ± 0.6 kcal/mol  ([1,3] hydrogen shift)
- N#C/C=C/C=C=O.O: barrier 73.2 ± 0.6 kcal/mol   ΔE = 32.0 ± 0.6 kcal/mol  (loss of water)
- C/C=C/C#N.O=C=O: barrier 78.1 ± 0.6 kcal/mol   ΔE = -7.5 ± 0.6 kcal/mol  (loss of carbon dioxide)
- N=C=C/C=C/C(=O)O: barrier 94.1 ± 0.6 kcal/mol   ΔE = 19.2 ± 0.6 kcal/mol  ([1,5] hydrogen shift)

---

**N#C/C=C/C(N)=O**
- N#C/C=C/C(=N)O: barrier 48.7 ± 0.5 kcal/mol   ΔE = 10.9 ± 0.5 kcal/mol  ([1,3] hydrogen shift)
- N#CC=C=C(N)O: barrier 67.1 ± 0.5 kcal/mol   ΔE = 40.3 ± 0.5 kcal/mol  ([1,3] hydrogen shift)
- C=CC#N.N=C=O: barrier 82.5 ± 0.5 kcal/mol   ΔE = 17.2 ± 0.5 kcal/mol  (loss of isocyanic acid)
- N=C=CC1NC1=O: barrier 99.7 ± 0.5 kcal/mol   ΔE = 60.0 ± 0.5 kcal/mol

---

**N#C/C=C/Cc1ccccc1**
- N#C/C=C/[C@H]1[C@H]2C=CC=C[C@H]21: barrier 74.8 ± 2.1 kcal/mol   ΔE = 37.4 ± 0.8 kcal/mol
- N#C/C=C/C=C1\C=CC=CC1: barrier 87.9 ± 0.8 kcal/mol   ΔE = 26.1 ± 0.8 kcal/mol  ([1,3] hydrogen shift)
- N#C/C=C/C=C1/C=CC=CC1: barrier 92.2 ± 0.8 kcal/mol   ΔE = 24.5 ± 0.8 kcal/mol  (hydrogen shift)

---

**CS(=O)/C=C\C#N**
- C[S+](O)/[C-]=C\C#N: barrier 44.8 ± 0.5 kcal/mol   ΔE = 32.0 ± 0.5 kcal/mol  ([1,3] hydrogen shift)
- [CH2-][S+](O)/C=C\C#N: barrier 51.5 ± 0.5 kcal/mol   ΔE = 28.3 ± 0.5 kcal/mol  ([1,3] hydrogen shift)
- CSO/C=C/C#N: barrier 61.1 ± 0.5 kcal/mol   ΔE = -4.4 ± 0.5 kcal/mol  ([1,2] shift of a group)
- C[S+]1[CH-]C(C#N)O1: barrier 67.8 ± 0.5 kcal/mol   ΔE = 55.4 ± 0.5 kcal/mol  (ring closure (ring of 4))
- [CH2-][s+]1ccc(=N)o1: barrier 82.0 ± 0.5 kcal/mol   ΔE = 13.9 ± 0.5 kcal/mol